Easiest reactions found, calculated (electronic energies, gas phase; reactants and products apart; closed-shell steps only; machine-learned potential)

product, barrier, reaction energy (kJ/mol)

NS(=O)(=O)CC1CC1
N=S(=O)(O)CC1CC1	197 ± 2	108 ± 2  ([1,3] hydrogen shift)
N.O=S(=O)=CC1CC1	281 ± 2	173 ± 2  (loss of ammonia)
NS(=O)(O)=CC1CC1	288 ± 2	206 ± 2  ([1,3] hydrogen shift)
NCC1CC1.O=S=O	301 ± 2	44 ± 2  (loss of sulfur dioxide)


C=NC(=S)C#N.O=CC1CCC1
N#C/C(S)=N/CC(=O)C1CCC1	111 ± 4	-116 ± 4  (addition)
C=NC(=S)C(=N)OC=C1CCC1	156 ± 4	-19 ± 4  (addition)


NS(=O)(=O)CC(F)(F)F
N=S(=O)(O)CC(F)(F)F	201 ± 3	104 ± 3  ([1,3] hydrogen shift)
[NH3+]S(=O)([O-])=CC(F)(F)F	249 ± 3	139 ± 3  ([1,3] hydrogen shift)
NS(=O)(O)=CC(F)(F)F	266 ± 3	181 ± 3  ([1,3] hydrogen shift)
F.NS(=O)(=O)C=C(F)F	307 ± 3	135 ± 3  (loss of hydrogen fluoride)
CC(F)(F)F.N=S(=O)=O	367 ± 3	119 ± 3
NS(=O)(=O)C(F)(F)CF	416 ± 3	84 ± 3


CC1=C(Cl)COC1
CC1=CC(Cl)OC1	418 ± 9	-21 ± 2
C=C(Cl)C(=C)CO	452 ± 2	39 ± 2